Computed reactions and their energies (gas phase, no zero-point energy; reactants and products apart; closed-shell steps only; machine-learned potential)

Reactions of CPCC1=CC1.N#C/N=C\Cl
- CPC[C@@]12C[C@@H]1[C@H](Cl)N=C=N2: reaction energy -23.5 ± 0.8 kcal/mol  ([4+2] cycloaddition)
- CPC[C@@]12C[C@@H]1N=C=N[C@@H]2Cl: reaction energy -22.1 ± 0.8 kcal/mol  ([4+2] cycloaddition)
- CP(CC1=CC1)N=C=NCCl: reaction energy -28.0 ± 0.8 kcal/mol  (addition)


Reactions of ClC1CN[SiH2]1
- C=CN[SiH2]Cl: reaction energy -40.6 ± 0.3 kcal/mol
- Cl[SiH2]C1CN1: reaction energy -8.9 ± 0.3 kcal/mol
- C=CCl.N=[SiH2]: reaction energy +42.0 ± 0.4 kcal/mol  (retro-[2+2] cycloaddition)
- C1C2[SiH2]N12.Cl: reaction energy +48.2 ± 0.4 kcal/mol  (loss of hydrogen chloride)
- Cl[C-]1C[NH2+][SiH2]1: reaction energy +50.7 ± 0.4 kcal/mol  (hydrogen shift)


Reactions of CC(=O)CC1(C)C[SiH2]1
- CC1C[SiH2]CC(=O)C1: reaction energy -37.7 ± 0.6 kcal/mol
- C=C(O)CC1(C)C[SiH2]1: reaction energy +11.0 ± 0.6 kcal/mol  ([1,3] hydrogen shift)
- C/C(O)=C/C1(C)C[SiH2]1: reaction energy +8.6 ± 0.6 kcal/mol  ([1,3] hydrogen shift)
- C=C(CC(C)=O)[SiH2]C: reaction energy -18.8 ± 0.6 kcal/mol


Reactions of CN(C)C(C)(C)NO
- CC(C)=NO.CNC: reaction energy +4.4 ± 0.6 kcal/mol  (loss of dimethylamine)
- CN(C)C(C)(C)[NH2+][O-]: reaction energy +18.0 ± 0.6 kcal/mol
- CNC(C)(O)N(C)C: reaction energy -34.0 ± 0.6 kcal/mol
- C=C(C)NO.CNC: reaction energy +19.6 ± 0.6 kcal/mol  (loss of dimethylamine)
- C.C/C(=N\O)N(C)C: reaction energy +0.6 ± 0.6 kcal/mol  (loss of methane)


Reactions of CO[C@@H]1C[C@H](F)C(F)=C[SiH2]1
- CO[Si@H]1C=C(F)[C@@H](F)CC1: reaction energy -46.0 ± 0.7 kcal/mol
- CO[SiH2][C@H]1C=C(F)[C@@H](F)C1: reaction energy -29.9 ± 0.7 kcal/mol
- COC1C=CC(F)=C[SiH2]1.F: reaction energy +9.2 ± 0.7 kcal/mol  (loss of hydrogen fluoride)
- C[OH+][C@@H]1C[C@H](F)C(F)=C[SiH-]1: reaction energy +61.3 ± 0.7 kcal/mol  ([1,3] hydrogen shift)
- CO.FC1=C[SiH2]C=CC1F: reaction energy +11.1 ± 0.7 kcal/mol  (loss of methanol)
- COC1CC=C(F)C=[SiH]1.F: reaction energy +31.0 ± 0.7 kcal/mol  (loss of hydrogen fluoride)
- COC1CC(F)=C=C[SiH2]1.F: reaction energy +46.0 ± 0.7 kcal/mol  (loss of hydrogen fluoride)


Reactions of C/C(O)=C/C(N)(F)F
- CC(=O)/C=C(\N)F.F: reaction energy +3.6 ± 0.6 kcal/mol  (loss of hydrogen fluoride)
- CC(=O)C=C(F)F.N: reaction energy +22.4 ± 0.6 kcal/mol  (loss of ammonia)
- C/C(O)=C/C(=N)F.F: reaction energy +11.6 ± 0.6 kcal/mol  (loss of hydrogen fluoride)
- CC(O)=C=C(N)F.F: reaction energy +41.4 ± 0.6 kcal/mol  (loss of hydrogen fluoride)


Reactions of C=C(CN)SC(C=O)C=S
- NCC(=S)CS/C=C/C=O: reaction energy -9.3 ± 0.7 kcal/mol  ([3,3] sigmatropic shift)
- NCC(=S)CO/C=C/C=S: reaction energy +6.6 ± 0.7 kcal/mol  ([3,3] sigmatropic shift)
- N/C=C1/C[C@@H](O)[C@@H](C=S)S1: reaction energy -19.8 ± 0.7 kcal/mol
- C/C(CN)=[S+]\C(C=O)=C\[S-]: reaction energy +9.2 ± 0.7 kcal/mol  ([1,4] hydrogen shift)
- CC(=S)CN.O=CC=C=S: reaction energy +14.1 ± 0.7 kcal/mol
- C=C(CN)SC1(C=O)CS1: reaction energy -3.9 ± 0.7 kcal/mol
- CC(=S)CN.O=C=CC=S: reaction energy +9.9 ± 0.7 kcal/mol


Reactions of C/C=C(/CC)C(C)(O)C=O
- C=C[C@@]1(CC)[C@@H](O)[C@]1(C)O: reaction energy +18.5 ± 0.4 kcal/mol
- C/C=C(/CC)[C@@]1(C)O[C@@H]1O: reaction energy +11.9 ± 0.4 kcal/mol
- C=C/C(CC)=C(/C)O.C=O: reaction energy +24.2 ± 0.4 kcal/mol  (loss of formaldehyde)
- CCC1=CC[C@@H](O)[C@@]1(C)O: reaction energy -14.1 ± 0.4 kcal/mol
- C/C(O)=C\O.CC=C=CC: reaction energy +43.0 ± 0.4 kcal/mol
- CCC1(CC)OC1(C)C=O: reaction energy +6.0 ± 0.4 kcal/mol